Hydrogen transfer between molecules, calculated barrier and reaction energy (gas phase, no zero-point energy; relative to the pair in contact; products in contact; from a machine-learned potential, ±0.7 kcal/mol)

barrier, reaction energy in kcal/mol
CCOS(C)(=O)=O.[C-]#N | C#N.C=S(=O)([O-])OCC | 12 | 8
C=C/C=C/c1ccc(C#N)cc1.C=[N+]([O-])[O-] | C=[C-]/C=C/c1ccc(C#N)cc1.C[N+](=O)[O-] | 31 | 17
CCOS(C)(=O)=O.[NH2-] | C[CH-]OS(C)(=O)=O.N | 8 | -4
CCOS(C)(=O)=O.[O-]O | C=S(=O)([O-])OCC.OO | 0 | -10
CC(C#N)OS(C)(=O)=O.[CH2-]C#N | CC#N.C[C-](C#N)OS(C)(=O)=O | 10 | -7
C=[N+]([O-])[O-].CC/C=C/C=O | CC/[C-]=C/C=O.C[N+](=O)[O-] | 36 | 33
C=C[O-].CCOS(C)(=O)=O | C=CO.C=S(=O)([O-])OCC | 6 | 3
C=[N+]([O-])[O-].CC/C=C/C=O | CCC=C=C[O-].C[N+](=O)[O-] | 28 | 20
C=[N+]([O-])[O-].CC/C=C/C=O | C/C=C\C=C/[O-].C[N+](=O)[O-] | 20 | -5
C=[N+]([O-])[O-].C=[N+]=[N-] | C[N+](=O)[O-].[CH-]=[N+]=[N-] | 16 | 10
C#CC(C)OS(C)(=O)=O.[C-]#N | C#CC(C)OS(=C)(=O)[O-].C#N | 10 | 5
CC(=O)[O-].CCOS(C)(=O)=O | C=S(=O)([O-])OCC.CC(=O)O | 7 | 5